Loss of ethylene, calculated barrier and reaction energy (electronic energies, gas phase; products apart; closed-shell steps only; ±0.6 kcal/mol)

barrier, reaction energy in kcal/mol
C=C(SCC)/C(O)=C/C | C/C=C(\O)C(C)=S.C=C | 44.5 | 15.3
C=C([SiH3])C(CC)P1CS1 | C/C([SiH3])=C/P1CS1.C=C | 59.0 | 25.6
C[SiH2]C(C)(C)C1=NC1C | C=C.C[SiH2]C(C)(C)C#N | 71.8 | -10.0
C/C=C(O)/C(=C/C)OCC | C/C=C(\O)C(=O)CC.C=C | 46.2 | 0.3
C=C(N)[C@H](OCC)[C@@H](C)N | C=C.C=C(N)[C@H](O)[C@@H](C)N | 73.9 | 19.7
CCC(C)(OC)C(=S)Br | C=C.CO/C(C)=C(/S)Br | 49.9 | 31.4